Lowest calculated barriers found (gas phase, no zero-point energy; products apart, ions in contact; closed-shell steps only)

From C/N=C(\N)C(CCCF)ON

| product | barrier (kcal/mol) | reaction energy (kcal/mol) |
|---|---|---|
| CN/C(N)=C/CCCF.N=O | 48 ± 1 | +36 ± 1 |
| C/N=C(\N)[C@H](O)CC[C@@H](N)F | 71 ± 2 | -48 ± 1 |
| C[N-]/C([NH3+])=C(\CCCF)ON | 86 ± 1 | +50 ± 1 |
| C=CC(ON)/C(N)=N/C.CF | 96 ± 1 | +29 ± 1 |

* * *

From O=C1C2OCN12

| product | barrier (kcal/mol) | reaction energy (kcal/mol) |
|---|---|---|
| C=NC(=O)C=O | 1 ± 1 | -48 ± 1 |

* * *

From CC(=O)N(CO)C(C)C

| product | barrier (kcal/mol) | reaction energy (kcal/mol) |
|---|---|---|
| C/C(O)=N\C(C)C.C=O | 29 ± 1 | +30 ± 1 |
| C=O.CC(=O)NC(C)C | 53 ± 1 | +17 ± 1 |
| C/C(O)=N/C(C)C.C=O | 57 ± 1 | +32 ± 1 |
| CC(C)N1COC1(C)O | 65 ± 1 | +28 ± 1 |
| C=CC.CC(=O)NCO | 81 ± 1 | +20 ± 1 |
| CC(C)=NCO.CC=O | 89 ± 1 | +36 ± 1 |
| CC(C)/N=C\O.CC=O | 89 ± 1 | +30 ± 1 |

* * *

From CC(C)C(=S)CC(C)(C)SO

| product | barrier (kcal/mol) | reaction energy (kcal/mol) |
|---|---|---|
| CC(C)C1(S)CC(C)(C)SO1 | 28 ± 1 | -6 ± 1 |
| C=C(C)SO.C=C(S)C(C)C | 52 ± 1 | +28 ± 1 |
| CC(C)=C(S)CC(C)(C)SO | 62 ± 1 | +3 ± 1 |
| CC(C)C1([S-])CC1(C)C.[OH+]=S | 67 ± 2 | +61 ± 2 |
| C=CC.CC(C)(CC=S)SO | 72 ± 2 | +29 ± 1 |
| CC1(C)CC(=S)OS1.CCC | 82 ± 1 | +5 ± 1 |

* * *

From CC1=CN1C

| product | barrier (kcal/mol) | reaction energy (kcal/mol) |
|---|---|---|
| [CH2-][N+]1=C(C)C1 | 53 ± 1 | +4 ± 1 |
| [CH2-][N+]1=CC1C | 55 ± 1 | +4 ± 1 |
| C=C1CN1C | 65 ± 2 | -27 ± 1 |

* * *

From C[C@]1(Cl)C(=O)S[C@@]12CS2

| product | barrier (kcal/mol) | reaction energy (kcal/mol) |
|---|---|---|
| CC1(Cl)C(=O)SCC1=S | 45 ± 1 | -12 ± 1 |
| C/C(Cl)=C1/CS1.O=C=S | 51 ± 1 | +6 ± 1 |
| C=C1C(=O)SC12CS2.Cl | 62 ± 1 | +19 ± 1 |
| CC1(Cl)C(=O)CSC1=S | 75 ± 1 | -11 ± 1 |

* * *

From CC(CO)(CO)C(O)Br

| product | barrier (kcal/mol) | reaction energy (kcal/mol) |
|---|---|---|
| Br.CC(C=O)(CO)CO | 33 ± 1 | +15 ± 1 |
| C[C@](Br)(CO)[C@H](O)CO | 52 ± 1 | +1 ± 1 |
| CC(CO)CO.O=CBr | 92 ± 1 | +16 ± 1 |
| C.O=CC(Br)(CO)CO | 94 ± 1 | +13 ± 1 |
| C[C@H](Br)[C@]1(CO)CO1.O | 95 ± 1 | +25 ± 1 |
| C=O.C[C@H](CO)[C@H](O)Br | 99 ± 1 | +20 ± 1 |
| C[C@]1([C@H](O)Br)C[C@H]1O.O | 101 ± 1 | +19 ± 1 |
| C=O.C[C@H](CO)[C@@H](O)Br | 101 ± 1 | +23 ± 1 |
| C[C@](O)(CO)C[C@H](O)Br | 104 ± 1 | -3 ± 1 |

* * *

From C=C(C)C(=O)SS

| product | barrier (kcal/mol) | reaction energy (kcal/mol) |
|---|---|---|
| C=C(C)C(O)=S=S | 7 ± 1 | +4 ± 1 |